Isomers, calculated energies in kJ/mol (electronic energies, gas phase; best shapes found; ±2 kJ/mol)

O=C/C=C/CON=O < O=C/C=C\CON=O < C=C/C(C=O)=[N+](\[O-])O < C=CC(C=O)[N+](=O)[O-] < C=CC(C=O)ON=O < C=C/C=[N+](/[O-])OC=O
0, 7, 12, 18, 22, 30

O=C/C=C\CBr < C=CC(Br)C=O < C=C/C(Br)=C\O
0, 9, 29